Calculated reactions, lowest barriers found (gas phase, electronic energies; reactants and products apart; closed-shell steps only)

Reactions of O=C1N=C1OCCl
→ O=C=N[C]OCCl: reaction energy 3.0 ± 0.5 kcal/mol; activation energy 13.7 ± 0.5 kcal/mol  (ring opening)
→ C=O.O=C1N=C1Cl: reaction energy 20.8 ± 0.5 kcal/mol; activation energy 59.0 ± 0.5 kcal/mol  (loss of formaldehyde)

Reactions of CNC1=CC(C)(N)CNC1
→ CN[C@@H]1CNC[C@@]2(C)N[C@@H]12: reaction energy 18.4 ± 0.7 kcal/mol; activation energy 86.1 ± 0.7 kcal/mol
→ C=C(CC(C)(N)C=N)NC: reaction energy 7.3 ± 0.7 kcal/mol; activation energy 86.4 ± 0.8 kcal/mol

Reactions of C[C@@]1(OCCO)OCC[C@H]1N
→ C=CO[C@]1(C)OCC[C@H]1N.O: reaction energy 10.2 ± 0.8 kcal/mol; activation energy 76.8 ± 0.8 kcal/mol  (loss of water)
→ CCOC(C)(C=N)OCCO: reaction energy 14.7 ± 0.8 kcal/mol; activation energy 106.9 ± 0.8 kcal/mol

Reactions of CC(=N)BN(C)/C(C)=C/CO
→ C[C]NBN(C)/C(C)=C/CO: reaction energy 21.5 ± 0.8 kcal/mol; activation energy 67.7 ± 2.1 kcal/mol  ([1,2] shift of a group)

Reactions of CC#CSCS.OC=C=NCO
→ C/C=C(SCS)/C(C=O)=N/CO: reaction energy -56.9 ± 0.8 kcal/mol; activation energy 27.4 ± 0.8 kcal/mol  (addition)

Reactions of CCC1ON1C(C)(C)CC
→ CCC(=O)NC(C)(C)CC: reaction energy -66.6 ± 0.7 kcal/mol; activation energy 39.1 ± 2.1 kcal/mol
→ CCN(C=O)C(C)(C)CC: reaction energy -53.0 ± 0.7 kcal/mol; activation energy 42.4 ± 2.1 kcal/mol
→ C/C=C/N(O)C(C)(C)CC: reaction energy -2.2 ± 0.7 kcal/mol; activation energy 67.4 ± 0.7 kcal/mol
→ C/C=C\N(O)C(C)(C)CC: reaction energy 0.7 ± 0.7 kcal/mol; activation energy 67.4 ± 0.7 kcal/mol

Reactions of C=N/C=C\N(O)S/C=N\C
→ C=NC(/C=N\O)N(C)C=S: reaction energy -26.0 ± 0.7 kcal/mol; activation energy 32.9 ± 2.1 kcal/mol  ([3,3] sigmatropic shift)
→ C/N=C\SN=O.C=CN=C: reaction energy 14.8 ± 0.7 kcal/mol; activation energy 83.4 ± 2.1 kcal/mol

Reactions of C1=C2CNCC(CC1)C2
→ C=C1CCCC(C=N)C1: reaction energy -13.9 ± 0.6 kcal/mol; activation energy 48.9 ± 0.6 kcal/mol
→ C=CCNCC(=C)C=C: reaction energy 19.3 ± 0.6 kcal/mol; activation energy 52.2 ± 0.7 kcal/mol
→ C=C1C=CCC(CN)C1: reaction energy -11.8 ± 0.6 kcal/mol; activation energy 59.4 ± 0.6 kcal/mol
→ C1C[C@@H]2CN3C[C@@]3(C1)C2: reaction energy 5.2 ± 0.6 kcal/mol; activation energy 69.5 ± 0.7 kcal/mol
→ C=NCC1CC=CCC1: reaction energy -5.1 ± 0.6 kcal/mol; activation energy 114.8 ± 0.6 kcal/mol